Isomers by computed energy, eV (gas phase, no zero-point energy; best shapes found; from a machine-learned potential)

isomer,energy
C[C@H]1CCC(=O)[C@@]1(C)Cl,0.00
C[C@H]1CC=C(O)[C@@]1(C)Cl,0.46 ± 0.03
C[C@@H](CC=C=O)[C@H](C)Cl,0.99 ± 0.03
C[C@]1(Cl)[C@@H]2C[C@@H](C2)[C@@H]1O,1.13 ± 0.03

isomer,energy
O=CC([O-])O,0.00
O=CCO[O-],3.10 ± 0.01
O=[C-]COO,3.96 ± 0.01